Loss of formaldehyde, calculated (gas phase, electronic energies; products apart; closed-shell steps only; from a machine-learned potential)

(barrier, reaction energy; kcal/mol)
CON1C(C)=C(C)OCC1Cl | C=O.CC1=N[C@H](Cl)CO[C@@H]1C | 27.8 ± 0.8 | -21.3 ± 0.8
C=CC(C)(C=S)CO | C/C=C(\C)C=S.C=O | 41.1 ± 0.6 | 11.7 ± 0.6
CCCO/C=C\COC | C=CCOCCC.C=O | 50.9 ± 0.5 | 13.0 ± 0.4
CCC(CS)(OC)C(C)=O | C=O.CC/C(CS)=C(/C)O | 58.0 ± 0.8 | 21.4 ± 0.7
CC(C)(O)N=C=CO | C=O.[C-]#[N+]C(C)(C)O | 68.5 ± 0.6 | 7.5 ± 0.6
C[C@]1(CO)CC[C@@H](F)OC1 | C=O.C[C@@H]1CC[C@@H](F)OC1 | 94.0 ± 0.7 | 20.3 ± 0.7